Isomers by computed energy, kcal/mol (gas phase, no zero-point energy; best shapes found; from a machine-learned potential, ±0.5 kcal/mol)

C#Cc1ccoc1  0
C#CC(C#C)=CO  35
C#CC(C#C)C=O  40
C#CC1=C=COC1  68